Computed reactant, transition state and product (electronic energies, gas phase; ±0.02 eV)

N#CC1=C(F)C1 → N#CC#CCF

8
reactant, positions in Å
N 1.833 2.109 0.976
C 1.152 1.301 0.501
C 0.314 0.323 -0.040
C -0.103 -0.465 -0.972
F 0.037 -0.896 -2.193
C -0.904 -0.608 0.247
H -1.888 -0.156 0.301
H -0.748 -1.464 0.895

8
transition state, 2.54 eV above the reactant
N 2.364 2.461 0.728
C 1.584 1.645 0.431
C 0.672 0.698 0.098
C -0.157 -0.175 -0.232
F -0.225 -0.934 -1.774
C -1.231 -0.976 0.066
H -2.239 -0.622 -0.103
H -1.076 -1.955 0.502

8
product, -0.94 eV relative to the reactant
N 2.446 2.589 0.854
C 1.656 1.780 0.591
C 0.721 0.822 0.275
C -0.092 -0.020 -0.016
F -0.894 -1.463 -1.658
C -1.080 -1.038 -0.361
H -2.085 -0.630 -0.273
H -0.979 -1.897 0.301

Changing bonds at start, saddle and product (Å; atoms numbered as listed): C3–C6 1.56, 2.54, 2.67; C4–F5 1.30, 1.72, 2.33; F5–C6 2.63, 2.10, 1.38


CC(N)(N)[Si](C)(C)C → C[C]N.C[Si](C)(C)N

24
reactant, positions in Å
C 0.989 -1.571 -1.040
C 0.346 -1.031 0.233
N 1.382 -0.991 1.261
N -0.789 -1.859 0.687
Si -0.279 0.759 0.015
C -0.688 1.451 1.698
C 1.055 1.773 -0.806
C -1.818 0.736 -1.052
H 1.836 -0.958 -1.349
H 0.269 -1.608 -1.857
H 1.350 -2.590 -0.869
H 1.844 -1.893 1.326
H 0.954 -0.817 2.163
H -0.476 -2.817 0.815
H -1.513 -1.891 -0.023
H -1.391 0.799 2.219
H 0.206 1.556 2.314
H -1.147 2.436 1.609
H 0.789 2.831 -0.821
H 1.994 1.665 -0.262
H 1.222 1.459 -1.837
H -2.204 1.746 -1.188
H -1.614 0.326 -2.043
H -2.611 0.142 -0.595

24
transition state, 1.89 eV above the reactant
C 1.529 -1.537 -1.108
C 1.024 -0.882 0.136
N 1.609 -1.278 1.247
N -1.091 -1.374 0.257
Si -0.506 0.392 0.075
C -0.646 1.103 1.816
C 0.634 1.674 -0.811
C -2.060 0.811 -0.955
H 2.389 -0.960 -1.454
H 0.775 -1.520 -1.889
H 1.847 -2.570 -0.944
H 2.205 -2.093 1.286
H 1.403 -0.819 2.118
H -1.011 -1.876 1.130
H -1.873 -1.727 -0.276
H -1.418 0.607 2.405
H 0.294 1.052 2.375
H -0.899 2.163 1.754
H 0.166 2.660 -0.868
H 1.593 1.784 -0.293
H 0.859 1.374 -1.840
H -2.118 1.875 -1.184
H -2.016 0.288 -1.918
H -2.986 0.504 -0.466

24
product, +1.11 eV relative to the reactant
C 2.822 -2.305 -0.409
C 1.732 -1.961 0.555
N 2.077 -2.233 1.785
N -1.207 -0.753 -0.290
Si -1.282 0.959 -0.265
C -1.119 1.706 1.448
C 0.127 1.607 -1.301
C -2.937 1.462 -0.967
H 3.119 -1.395 -0.931
H 2.421 -2.971 -1.173
H 3.711 -2.767 0.045
H 2.979 -2.631 2.044
H 1.444 -2.044 2.544
H -0.343 -1.216 -0.019
H -2.014 -1.294 -0.027
H -1.921 1.360 2.104
H -0.170 1.415 1.903
H -1.155 2.797 1.421
H 0.181 2.696 -1.264
H 1.077 1.213 -0.934
H 0.021 1.303 -2.343
H -3.056 2.546 -0.964
H -3.051 1.110 -1.993
H -3.753 1.043 -0.375

Changing bonds at start, saddle and product (Å; atoms numbered as listed): C2–N4 1.48, 2.17, 3.29; C2–Si5 1.91, 1.99, 4.28; N4–Si5 2.75, 1.87, 1.71


CCC=C=C(C)CP → CC/C=C/C1(C)CP1

21
reactant, positions in Å
C 0.374 0.280 3.052
C -0.226 -0.734 2.081
C -0.960 -0.054 0.959
C -0.619 -0.134 -0.303
C -0.274 -0.227 -1.563
C -0.857 -1.282 -2.466
C 0.705 0.716 -2.220
P 1.596 1.965 -1.194
H -0.403 0.903 3.494
H 1.075 0.934 2.536
H 0.905 -0.220 3.861
H -0.915 -1.387 2.621
H 0.558 -1.366 1.665
H -1.809 0.568 1.230
H -0.063 -1.899 -2.893
H -1.547 -1.928 -1.929
H -1.389 -0.817 -3.299
H 0.190 1.270 -3.013
H 1.472 0.130 -2.736
H 1.959 1.099 -0.138
H 0.474 2.470 -0.500

21
transition state, 1.52 eV above the reactant
C -0.138 0.682 3.073
C -0.328 -0.548 2.180
C -0.877 -0.170 0.842
C -0.061 0.053 -0.246
C -0.059 -0.192 -1.570
C -1.004 -1.120 -2.268
C 1.001 0.501 -2.383
P 1.860 1.741 -1.300
H -1.086 1.195 3.231
H 0.551 1.387 2.610
H 0.264 0.400 4.045
H -1.007 -1.248 2.671
H 0.628 -1.058 2.050
H -1.910 0.165 0.805
H -0.454 -1.854 -2.859
H -1.647 -1.641 -1.565
H -1.633 -0.559 -2.962
H 0.530 1.046 -3.208
H 1.682 -0.220 -2.834
H 3.009 0.958 -1.022
H 0.926 0.775 -0.048

21
product, -0.70 eV relative to the reactant
C -0.453 -0.344 3.175
C -0.049 -1.186 1.967
C -0.387 -0.516 0.672
C 0.516 -0.136 -0.236
C 0.218 0.523 -1.523
C -1.236 0.685 -1.898
C 1.168 0.246 -2.647
P 1.299 1.983 -2.009
H -1.515 -0.105 3.142
H 0.099 0.595 3.190
H -0.256 -0.872 4.107
H -0.561 -2.150 2.018
H 1.022 -1.396 1.999
H -1.439 -0.322 0.492
H -1.712 -0.292 -1.994
H -1.774 1.261 -1.147
H -1.330 1.206 -2.849
H 0.739 0.154 -3.635
H 1.997 -0.419 -2.451
H 2.331 1.703 -1.085
H 1.568 -0.332 -0.042

Bond lengths, start to saddle to product (Å; atoms in order): P8–H21 1.41, 1.84, 3.05; C4–H21 2.83, 1.24, 1.09; C5–P8 2.90, 2.74, 1.88